Loss of water, calculated (gas phase, electronic energies; products apart; closed-shell steps only)

barrier, reaction energy in kcal/mol
C=C(C)C(=C=N)C(O)=S>>C=C(C)C(=C=S)C#N.O  41.1 ± 0.6  6.5 ± 0.6
NC#CC1=CN(O)CCC1>>NC#CC1=CCCN=C1.O  44.4 ± 2.2  -22.6 ± 0.7
NSC(=O)C(S)C(O)O>>NSC(=O)C(S)C=O.O  47.3 ± 0.6  12.8 ± 0.6
CCC1=C=C2C[C@H]2N[C@H]1O>>CCC1=C=C2CC2N=C1.O  49.6 ± 0.7  4.1 ± 0.7
C[C@H]1C[C@H](O)N(CCBr)[C@@H]1C>>C[C@H]1C=CN(CCBr)[C@@H]1C.O  50.8 ± 0.8  15.6 ± 0.8
C=CC1(O)C=C(O)CC1>>C=CC1=CC(O)=CC1.O  56.5 ± 0.4  6.2 ± 0.4
CONC(C)(O)CN>>CO/N=C(/C)CN.O  57.8 ± 0.6  6.9 ± 0.6
C/N=C(/C(=O)CO)C(C)O>>C=N/C(=C/C)C(=O)CO.O  58.4 ± 0.8  13.2 ± 0.7
C=C(N=N)N(C)O>>C=NC(=C)N=N.O  60.5 ± 0.5  -19.4 ± 0.5
OCNCPS>>C=NCPS.O  60.8 ± 0.4  10.6 ± 0.4
C=COC(C=C)O/C=N/O>>C=COC(C=C)OC#N.O  65.3 ± 0.7  -19.2 ± 0.7
O=C1CCC2(O)CCN12>>O.O=C1CCC2=CCN12  69.4 ± 0.6  30.1 ± 0.6
C=C(CF)C(C)(C)O>>C=C(C)C(=C)CF.O  70.9 ± 0.6  11.8 ± 0.6
C=C[C@H]1CC[C@@H](O)[C@@H]1C>>C=C[C@H]1CC=C[C@@H]1C.O  71.7 ± 0.4  11.9 ± 0.4
ON1COCN1>>C1=[NH+][N-]CO1.O  73.1 ± 0.5  -0.1 ± 0.5
C/C(=C/C=O)C(C)O>>C=C/C(C)=C\C=O.O  73.2 ± 0.3  11.8 ± 0.3
CC(O)c1ccnn1O>>C=Cc1ccnn1O.O  73.4 ± 0.6  11.7 ± 0.6
CC[C@]1(O)CN[C@@H]1S>>C/C=C1\CNC1S.O  79.4 ± 0.6  17.2 ± 0.6
CC1=C(C)CC(C(O)Cl)C1>>CC1=C(C)CC(=CCl)C1.O  79.5 ± 0.7  14.8 ± 0.7
C/C=C(/O)C(=O)C(C)(C)N>>CC#CC(=O)C(C)(C)N.O  82.5 ± 0.7  27.6 ± 0.7
C/C(Br)=C(\CCF)C(C)O>>C=C(Br)/C(=C\C)CCF.O  89.2 ± 0.7  14.6 ± 0.7